Isomers, calculated energies in kJ/mol (electronic energies, gas phase; best shapes found)

isomer,energy
C=NSC(=O)CC(C)=S,0
C=NSC(=O)SC(=C)C,9 ± 3
C=NSC(=O)CC(=C)S,16 ± 3
C=NSC1(O)CC(=C)S1,64 ± 3

---

isomer,energy
O=C(CCl)OP(=O)(O)O,0
O=P(O)(O)O/C(O)=C\Cl,102 ± 3
O=C(CCl)OP(=O)([O-])[OH2+],130 ± 3

---

isomer,energy
O=C(Cc1ccc(F)cc1)OP(=O)(O)O,0
O=P(O)(O)O/C(O)=C/c1ccc(F)cc1,80 ± 4
O=C(Cc1ccc(F)cc1)OP(=O)([O-])[OH2+],129 ± 4
O=C1CC2C=CC(F)=CC2OP(=O)(O)O1,133 ± 4

---

isomer,energy
CCCO/C=C/S(C)(=O)=O,0
C=S(=O)(O)/C=C/OCCC,200 ± 3
CCCOC=C=S(C)(=O)O,209 ± 3

---

isomer,energy
CC(=S)C(C)(C)F,0
CC(=S)CC(C)F,9 ± 2
C[C@@]1(F)C[C@@]1(C)S,61 ± 2

---

isomer,energy
CC(=O)CCO/C=C\CN,0
C/C(O)=C/CO/C=C\CN,35 ± 3
CC(=O)CCOCC1CN1,49 ± 3